Calculated reactions (electronic energies, gas phase; closed-shell steps only; ±1.7 kJ/mol)

reaction, barrier (kJ/mol)
c1coc(C2CCCC2)c1>>C1=C[C@]2(OC1)[C@H]1CC[C@@H]2C1,344
c1coc(C2CCCC2)c1>>O=C/C=C\C=C1CCCC1,351
c1coc(C2CCCC2)c1>>C1=CC(=C2CCCC2)OC1,362
c1coc(C2CCCC2)c1>>O=CC=C=CC1CCCC1,381
c1coc(C2CCCC2)c1>>C=C=CC(=O)C1CCCC1,382
c1coc(C2CCCC2)c1>>O=CCC#CC1CCCC1,424